Calculated barriers (electronic energies, gas phase; ±0.6 kcal/mol)

CC(C)N(C)/[N:1]=C/[SH:2]>>CC(C)N(C)[NH:1]C=[S:2]
broken S2–H3; formed N1–H3
Ea = 27 kcal/mol

CC(C)[N:1](C)/N=[CH:2]/S>>CC(C)[NH+:1](C)/N=[C-:2]/S
broken C2–H3; formed N1–H3
Ea = 45 kcal/mol

C[CH:1]([CH3:2])[N:3](C)/N=[CH:4]/S>>C/[N:3]=N/[CH2:4]S.C[CH:1]=[CH2:2]
broken C1–N3, C2–H5; formed C4–H5
Ea = 55 kcal/mol

C[CH:2]([CH3:1])[N:3](C)/N=C/S>>C[CH:2]=[CH2:1].C[NH:3]/N=C/S
broken C1–H4, C2–N3; formed N3–H4
Ea = 70 kcal/mol

O=[C:2]=NC#CN=[NH:1]>>O=[C:2]1N=C=C=N[NH:1]1
formed N1–C2
Ea = 46 kcal/mol

CP[C@:1]1([O:2][F:3])[CH2:4][C@:5]1(C)N>>CP[C:1](=[O:2])[F:3].C[C:5](N)=[CH2:4]
broken C1–C4, C1–C5, O2–F3; formed C1–F3
Ea = 2 kcal/mol

CP[C@:1]1([O:2][F:3])C[C@:4]1(C)[NH2:5]>>CP[C:1](C[C:4](C)=[NH:5])=[O:2].[FH:3]
broken C1–C4, O2–F3, N5–H6; formed F3–H6
Ea = 6 kcal/mol